Addition, calculated barrier and reaction energy (gas phase, electronic energies; relative to separate molecules; closed-shell steps only)

(barrier, reaction energy; kcal/mol)
C/C(F)=C\SS.CC(C=N)C=O | C=C(F)[C@@H](SS)[C@@H](O)[C@H](C)C=N | 30.8 ± 0.8 | -14.2 ± 0.8
CNN(C)C=S.CNP(C)C | CN[NH+](C)C([S-])CNP(C)C | 81.1 ± 0.8 | 5.6 ± 0.8
CC#CNO.CC(F)=C=S | CC(=C=NO)S/C=C(\C)F | 10.5 ± 0.7 | -50.3 ± 0.7
C#CCPOC.NC1=CCSN1 | COPC/C=C/C1CSNC1=N | 33.1 ± 0.8 | -43.8 ± 0.8
C=C=CC(C)F.C=CCC1=NC1 | C=C[C@@H](C/C=C\C1=NC1)[C@H](C)F | 33.3 ± 0.8 | -39.4 ± 0.8
C=CC(=O)S.CC#CC(C)C | CC(C)=C=C(C)CCC(=O)S | 26.2 ± 0.8 | -28.2 ± 0.8
C=NCCF.NC#CC(=O)O | N/C=C(/C/N=C/CF)C(=O)O | 27.1 ± 0.8 | -53.2 ± 0.8
C=CC(C)F.CCC=C=CO | CC[C@@H](C#CO)CC[C@H](C)F | 38.6 ± 0.8 | -18.3 ± 0.8
B1CC=C=CN1.C=C1PNC1=O | [O-]C1=C(CC2=CCB[NH+]=C2)PN1 | 4.1 ± 0.8 | -25.1 ± 2.4
CC1CC=C1Br.PC1=NC1 | C[C@@H]1C[C@H](N2C=C2P)[C@H]1Br | 40.0 ± 0.7 | 3.5 ± 0.7